Computed reactions, easiest found (electronic energies, gas phase; reactants and products apart; closed-shell steps only)

From COC#C/C(=N/CO)C(C)S
→ CO[C][C@@H]1S[C@@H](C)/C1=N\CO: energy change 16.9 ± 0.8 kcal/mol   Ea = 41.3 ± 0.8 kcal/mol
→ CC=S.COC=C=C=NCO: energy change 16.2 ± 0.8 kcal/mol   Ea = 41.9 ± 0.9 kcal/mol
→ C=O.COC#CC(=N)C(C)S: energy change 14.6 ± 0.8 kcal/mol   Ea = 43.3 ± 0.8 kcal/mol  (loss of formaldehyde)
→ C.COC#CC(=C/S)/N=C/O: energy change 7.0 ± 0.8 kcal/mol   Ea = 80.9 ± 0.8 kcal/mol  (loss of methane)

From C=C(Br)C(=C)/N=C(/C)CC
→ C=C(Br)C1=NC(C)(CC)C1: energy change 2.9 ± 0.7 kcal/mol   Ea = 41.0 ± 0.7 kcal/mol  (ring closure (ring of 4))
→ C=C(Br)/C(C)=N/C(C)=C\C: energy change -0.6 ± 0.7 kcal/mol   Ea = 43.0 ± 0.7 kcal/mol  ([1,5] hydrogen shift)
→ CC/C(C)=N\C1=C(Br)CC1: energy change 4.8 ± 0.7 kcal/mol   Ea = 43.4 ± 0.7 kcal/mol  (ring closure (ring of 4))
→ C=C.C=C(Br)C(=C)/N=C/C: energy change 28.6 ± 0.7 kcal/mol   Ea = 88.2 ± 2.1 kcal/mol  (loss of ethylene)

From CO[C@@H]1SC[C@]1(C)C(C)=N
→ C=S.CO/C=C(/C)C(C)=N: energy change 30.1 ± 0.7 kcal/mol   Ea = 55.7 ± 0.7 kcal/mol  (retro-[2+2] cycloaddition)
→ C=C(C)C(C)=N.COC=S: energy change 12.2 ± 0.7 kcal/mol   Ea = 58.5 ± 2.1 kcal/mol  (retro-[2+2] cycloaddition)

From C=CC(C)(S)CCN=N
→ C[C@@H]1NN=CC[C@@]1(C)S: energy change -26.1 ± 0.6 kcal/mol   Ea = 44.5 ± 0.6 kcal/mol
→ C=CC(C)(S)C/C=N/N: energy change -5.7 ± 0.6 kcal/mol   Ea = 65.3 ± 0.6 kcal/mol  ([1,3] hydrogen shift)

From C=C(C)C(C)(C=N)C(=C)O
→ C=C(C)/C(C)=C\N.C=C=O: energy change 14.6 ± 0.7 kcal/mol   Ea = 31.6 ± 0.7 kcal/mol  (loss of ketene)
→ C=C(C)[C@@]1(C)C(=O)C[C@H]1N: energy change -4.7 ± 0.7 kcal/mol   Ea = 31.8 ± 0.7 kcal/mol
→ C=C=O.CC(C)=C(C)C=N: energy change 12.3 ± 0.7 kcal/mol   Ea = 43.3 ± 0.7 kcal/mol  (loss of ketene)
→ C=C(O)[C@@]1(C)C(=C)C[C@H]1N: energy change 8.9 ± 0.7 kcal/mol   Ea = 54.0 ± 0.7 kcal/mol
→ C=C1CC[C@@H](O)[C@]1(C)C=N: energy change -14.2 ± 0.7 kcal/mol   Ea = 76.8 ± 2.1 kcal/mol
→ C#N.C=C(C)C(C)C(=C)O: energy change 8.8 ± 0.7 kcal/mol   Ea = 95.0 ± 0.8 kcal/mol  (loss of hydrogen cyanide)

From C=CC(O)([SiH3])Br
→ Br.C=CC(=O)[SiH3]: energy change 12.4 ± 0.5 kcal/mol   Ea = 21.8 ± 0.4 kcal/mol  (loss of hydrogen bromide)
→ C=CC(O)[SiH2]Br: energy change -30.4 ± 0.4 kcal/mol   Ea = 31.4 ± 0.4 kcal/mol
→ Br.C=C=C(O)[SiH3]: energy change 30.7 ± 0.5 kcal/mol   Ea = 45.7 ± 0.5 kcal/mol  (loss of hydrogen bromide)
→ C=CC(Br)[SiH2]O: energy change -41.7 ± 0.4 kcal/mol   Ea = 53.3 ± 0.4 kcal/mol
→ C=C=C([SiH3])Br.O: energy change 21.7 ± 0.4 kcal/mol   Ea = 81.3 ± 0.4 kcal/mol  (loss of water)

From CC[C@@H](Br)[C@](C)(F)CO
→ CC/C(Br)=C(/C)CO.F: energy change 17.1 ± 0.6 kcal/mol   Ea = 57.8 ± 0.6 kcal/mol  (loss of hydrogen fluoride)
→ C=O.CC[C@@H](Br)[C@H](C)F: energy change 21.0 ± 0.6 kcal/mol   Ea = 100.6 ± 0.6 kcal/mol  (loss of formaldehyde)

From C/C=C(\O)C(N)S
→ C/C=C(\O)C([NH3+])[S-]: energy change 15.8 ± 0.5 kcal/mol   Ea = 28.6 ± 0.5 kcal/mol  ([1,3] hydrogen shift)
→ C/C=C(\O)C=N.S: energy change 16.7 ± 0.5 kcal/mol   Ea = 29.8 ± 0.5 kcal/mol  (loss of hydrogen sulfide)
→ CCC(=O)C([NH3+])[S-]: energy change 6.1 ± 0.5 kcal/mol   Ea = 33.8 ± 0.5 kcal/mol
→ CC[C@@]1(O)S[C@H]1N: energy change -1.8 ± 0.5 kcal/mol   Ea = 45.5 ± 0.5 kcal/mol
→ CCC(=O)C(N)S: energy change -8.6 ± 0.5 kcal/mol   Ea = 66.2 ± 0.5 kcal/mol  ([1,3] hydrogen shift)

From C/N=C1\CC1=S.OC(=S)C1CN1
→ CNC1=CC1=S.O=C(S)C1CN1: energy change -19.4 ± 0.9 kcal/mol   Ea = 9.4 ± 0.8 kcal/mol

From CN(N)CCF
→ C=CN(C)N.F: energy change 7.5 ± 0.4 kcal/mol   Ea = 64.6 ± 0.4 kcal/mol  (loss of hydrogen fluoride)
→ CN1CCN1.F: energy change 19.0 ± 0.4 kcal/mol   Ea = 75.0 ± 0.4 kcal/mol  (loss of hydrogen fluoride)

From C#CN1C=CC(=C)OC1
→ C#C/N=C/C=C=C.C=O: energy change 40.4 ± 0.7 kcal/mol   Ea = 59.1 ± 0.7 kcal/mol  (retro-[4+2] cycloaddition)
→ C1=C2CC3=CC1N3CO2: energy change 73.4 ± 0.6 kcal/mol   Ea = 104.7 ± 2.1 kcal/mol

From OC(P)=C=C=CCCl
→ O=C(P)C=C=CCCl: energy change -18.9 ± 0.6 kcal/mol   Ea = 44.5 ± 0.6 kcal/mol  ([1,3] hydrogen shift)
→ OC(=P)C=C=CCCl: energy change -13.8 ± 0.6 kcal/mol   Ea = 45.1 ± 0.6 kcal/mol  ([1,3] hydrogen shift)
→ O=C(P)C#CCCCl: energy change -15.5 ± 0.6 kcal/mol   Ea = 45.7 ± 0.6 kcal/mol  ([1,5] hydrogen shift)
→ OC(=P)C#CCCCl: energy change -12.0 ± 0.6 kcal/mol   Ea = 45.8 ± 0.6 kcal/mol  ([1,5] hydrogen shift)
→ O=C=C=C=CCCl.P: energy change 15.2 ± 0.6 kcal/mol   Ea = 53.2 ± 0.6 kcal/mol
→ O.P=C=C=C=CCCl: energy change 14.8 ± 0.6 kcal/mol   Ea = 60.8 ± 0.6 kcal/mol  (loss of water)
→ OC1=[PH]=C1/C=C/CCl: energy change -7.0 ± 0.6 kcal/mol   Ea = 73.2 ± 0.6 kcal/mol